Computed barriers and reaction energies (electronic energies, gas phase; products apart; closed-shell steps only)

reactant: CC[C@@H](C)C([C@H:3](C)[O:2][CH2:1]C)=[O:4]
product: CCC(C)/C(=[CH:3]/C)[OH:4].C[CH:1]=[O:2]
bonds: broken C1-H5, O2-C3; formed O4-H5
barrier: 61.0 ± 0.5 kcal/mol
reaction energy: 14.8 ± 0.5 kcal/mol

* * *

reactant: C[C:1](N(O)C[NH2:3])=[C:2]=O
product: C[CH:1]1N(O)C[NH:3][C:2]1=O
bonds: broken N3-H4; formed C1-H4, C2-N3
barrier: 45.5 ± 0.6 kcal/mol
reaction energy: -37.2 ± 0.6 kcal/mol

* * *

reactant: CC1=N[N:1](C)[CH2:2]1
product: CC(/N=[N:1]/C)=[CH2:2]
bonds: broken N1-C2
barrier: 31.4 ± 0.4 kcal/mol
reaction energy: -8.7 ± 0.4 kcal/mol

reactant: C[C:1]1=[N:2][N:3](C)[CH2:4]1
product: C[C:1]#[N:2].C[N:3]=[CH2:4]
bonds: broken C1-C4, N2-N3
barrier: 38.7 ± 2.0 kcal/mol
reaction energy: -19.8 ± 0.4 kcal/mol

reactant: CN1CC([CH3:1])=[N:2]1
product: CN1CC(=[CH2:1])[NH:2]1
bonds: broken C1-H3; formed N2-H3
barrier: 77.7 ± 0.4 kcal/mol
reaction energy: 10.7 ± 0.4 kcal/mol

* * *

reactant: CN(O)/[C:2](=C/[CH3:1])C/[C:3](C)=[CH:4]\F
product: CN(O)[C@@:2]1(C=[CH2:1])C[C@:3]1(C)[CH2:4]F
bonds: broken C1-H5; formed C2-C3, C4-H5
barrier: 50.3 ± 0.8 kcal/mol
reaction energy: 8.6 ± 0.8 kcal/mol